Easiest reactions found, calculated (gas phase, no zero-point energy; relative to the pair in contact; ±0.8 kcal/mol)

COC(=O)C=C=[N+]([O-])[O-].O

| product | reaction energy (kcal/mol) | barrier (kcal/mol) | kind |
|---|---|---|---|
| COC(=O)/C=C(\O)N([O-])O | -13.3 | 32.7 | addition |